Easiest reactions found, calculated (electronic energies, gas phase; relative to separate molecules; products apart, ions in contact; closed-shell steps only; from a machine-learned potential)

CON=C=C1OC1N
  CON=C=C([O-])C=[NH2+]   activation energy 5 ± 1 kcal/mol   energy change -1 ± 2 kcal/mol


OC1CC(C=S)=NN1
  N=N/C(=C/S)CC=O   activation energy 45 ± 1 kcal/mol   energy change +19 ± 1 kcal/mol
  N/N=C(/C=S)CC=O   activation energy 47 ± 1 kcal/mol   energy change +9 ± 1 kcal/mol
  N=NC(/C=C\O)=C/S   activation energy 52 ± 1 kcal/mol   energy change +24 ± 1 kcal/mol
  O.S=Cc1cc[nH]n1   activation energy 55 ± 1 kcal/mol   energy change -8 ± 1 kcal/mol
  N=N[C@@]1(C=S)C[C@H]1O   activation energy 56 ± 1 kcal/mol   energy change +35 ± 1 kcal/mol
  N=NC(C=S)CC=O   activation energy 57 ± 1 kcal/mol   energy change +26 ± 1 kcal/mol
  O.S=CC1=NN=CC1   activation energy 58 ± 1 kcal/mol   energy change +16 ± 1 kcal/mol
  OC1C/C(=C\S)N=N1   activation energy 79 ± 1 kcal/mol   energy change +9 ± 1 kcal/mol
  OC1=[NH+]N/C(=C/[S-])C1   activation energy 95 ± 2 kcal/mol   energy change +44 ± 1 kcal/mol


C=NC(N)=C(C)C
  C=C(C)/C(N)=N\C   activation energy 32 ± 1 kcal/mol   energy change -7 ± 1 kcal/mol
  CC1(C)CN=C1N   activation energy 33 ± 1 kcal/mol   energy change -7 ± 1 kcal/mol
  C=[NH+]C([NH-])=C(C)C   activation energy 56 ± 1 kcal/mol   energy change +34 ± 2 kcal/mol


CC(F)N(N)O.CN=C=C(O)S
  CC(F)N=[NH2+].CN=C=C([O-])S.O   activation energy 27 ± 1 kcal/mol   energy change -10 ± 2 kcal/mol


CC1CSC(N)=CS1
  C=CC.NC(=S)C=S   activation energy 42 ± 1 kcal/mol   energy change +25 ± 1 kcal/mol
  C=CCSC(N)C=S   activation energy 59 ± 1 kcal/mol   energy change +26 ± 1 kcal/mol
  C=C(C)SCC(N)=S   activation energy 69 ± 1 kcal/mol   energy change +2 ± 1 kcal/mol
  CC(CS)SC=C=N   activation energy 71 ± 1 kcal/mol   energy change +26 ± 1 kcal/mol
  C[C@@H]1C[C@@H](C(N)=S)S1   activation energy 71 ± 2 kcal/mol   energy change -3 ± 1 kcal/mol
  C/C=C/SC(N)C=S   activation energy 73 ± 1 kcal/mol   energy change +23 ± 1 kcal/mol
  CC1[CH-][SH+]C(N)=CS1   activation energy 91 ± 1 kcal/mol   energy change +60 ± 1 kcal/mol


C#CON(CC)CO
  C/C=N/CO.C=C=O   activation energy 14 ± 1 kcal/mol   energy change -55 ± 1 kcal/mol
  C/C=N\CO.C=C=O   activation energy 17 ± 1 kcal/mol   energy change -53 ± 1 kcal/mol
  C=C=O.CC/N=C\O   activation energy 18 ± 1 kcal/mol   energy change -62 ± 1 kcal/mol


CSC(O)(CN)C(=S)CCl
  C=N.CS/C(O)=C(/S)CCl   activation energy 26 ± 1 kcal/mol   energy change +21 ± 1 kcal/mol
  C=S.NC/C(O)=C(\S)CCl   activation energy 38 ± 1 kcal/mol   energy change +22 ± 1 kcal/mol
  CO.NCC(=S)C(=S)CCl   activation energy 72 ± 1 kcal/mol   energy change +25 ± 1 kcal/mol


CS(=O)(=O)C/C(O)=[O+]/CF
  CS(=O)(=[OH+])CC(=O)OCF   activation energy 1 ± 1 kcal/mol   energy change -1 ± 1 kcal/mol
  C=[O+]C(=O)CS(C)(=O)=O.F   activation energy 37 ± 1 kcal/mol   energy change +20 ± 1 kcal/mol
  C=O.CS(=O)(=O)CC#[O+].F   activation energy 40 ± 1 kcal/mol   energy change +28 ± 1 kcal/mol
  C=S(=O)(O)C/C(O)=[O+]/CF   activation energy 66 ± 1 kcal/mol   energy change +41 ± 1 kcal/mol